Lowest calculated barriers found (electronic energies, gas phase; reactants and products apart; closed-shell steps only)

# C[N+](C)=Cc1ccccc1
* C=[N+](C)/C=C1/C=CC=CC1, activation energy 52.6 ± 0.9 kcal/mol   energy change 37.9 ± 0.7 kcal/mol
* C=[N+](C)Cc1ccccc1, activation energy 79.4 ± 0.7 kcal/mol   energy change 8.8 ± 0.7 kcal/mol
* C[NH+](C)[C]c1ccccc1, activation energy 100.1 ± 0.7 kcal/mol   energy change 71.4 ± 2.1 kcal/mol

# CC(=O)OCOO
* CC1(O)OCOO1, activation energy 44.5 ± 0.3 kcal/mol   energy change 5.1 ± 0.3 kcal/mol
* C=O.CC(=O)OO, activation energy 59.3 ± 0.3 kcal/mol   energy change 16.5 ± 0.3 kcal/mol
* CC(=O)OOCO, activation energy 59.8 ± 0.3 kcal/mol   energy change -0.4 ± 0.3 kcal/mol
* CC(=O)OC=O.O, activation energy 66.5 ± 0.3 kcal/mol   energy change -57.5 ± 0.3 kcal/mol
* C=C(O)OCOO, activation energy 75.6 ± 0.3 kcal/mol   energy change 26.4 ± 0.3 kcal/mol

# C=CC(=C)C.COO
* C=C(C)CCOOC, activation energy 53.1 ± 0.3 kcal/mol   energy change -14.8 ± 0.3 kcal/mol
* C/C=C(/C)CCOO, activation energy 56.1 ± 2.0 kcal/mol   energy change -23.5 ± 0.3 kcal/mol

# C#CCOO.C=[N+](C)[O-]
* CN1CC=C(COO)O1, activation energy 12.4 ± 0.6 kcal/mol   energy change -48.2 ± 0.6 kcal/mol

# CC/C(C)=C/C(=O)NN
* C=C(/C=C(\O)NN)CC, activation energy 38.6 ± 0.6 kcal/mol   energy change 23.4 ± 0.6 kcal/mol
* CCC(C)=C=C(O)NN, activation energy 70.4 ± 0.6 kcal/mol   energy change 40.9 ± 0.6 kcal/mol

# O=C=C(O)OC(C=O)N=O
* O=C/C=N/OC(=O)C(=O)O, activation energy 10.0 ± 0.7 kcal/mol   energy change -74.9 ± 0.7 kcal/mol
* O=CC1OC(=O)C(=O)N1O, activation energy 16.0 ± 0.7 kcal/mol   energy change -70.3 ± 0.7 kcal/mol
* O=N/C=C\OC(=O)C(=O)O, activation energy 18.6 ± 0.7 kcal/mol   energy change -54.9 ± 0.7 kcal/mol
* O=N[C@@H]1OC(=O)C(=O)[C@@H]1O, activation energy 19.3 ± 0.8 kcal/mol   energy change -50.4 ± 0.7 kcal/mol